Computed barriers for different R in [R]C1CS1 with cyanomethanide (hydrogen transfer between molecules) (gas phase, no zero-point energy; relative to the pair in contact; products in contact; lowest routes found)

R = 4-methoxyphenyl: COc1ccc(C2CS2)cc1.[CH2-]C#N → CC#N.COc1ccc([C-]2CS2)cc1

R,barrier / kcal/mol,reaction energy / kcal/mol
bromo,7.8 ± 0.5,-3.0 ± 0.5
acetyl,10.1 ± 0.6,-2.1 ± 0.6
dimethylphosphino,13.2 ± 0.6,5.2 ± 0.7
4-methoxyphenyl,13.9 ± 1.0,7.0 ± 1.0
cyanomethyl,14.1 ± 0.6,6.5 ± 0.6
fluoromethyl,14.6 ± 0.6,7.8 ± 0.6
propargyl,17.4 ± 0.6,11.6 ± 0.7
H,17.6 ± 0.4,12.9 ± 0.4
allyl,18.2 ± 0.6,12.7 ± 0.7
dimethylamino,19.2 ± 0.6,13.2 ± 0.7
ethyl,20.7 ± 0.6,16.6 ± 0.6